Isomers, calculated energies in kJ/mol (gas phase, no zero-point energy; best shapes found; machine-learned potential)

CC[C@H]1S[C@]1(O)CBr  0
CC[C@H]1S[C@@]1(O)CBr  3 ± 2
CCC(S)/C(O)=C/Br  7 ± 2

CC(=O)C1CCN1  0
O=CCC1CCN1  29 ± 2
OC/C=C1\CCN1  60 ± 2
C1C[C@H]([C@H]2CO2)N1  125 ± 2

C#CC(=N)C=C=O  0
C#CC(N)=C=C=O  34 ± 2
C=C1C(=N)C1=C=O  88 ± 2
NC1=C=CC1=C=O  224 ± 2

C=C1COC(=O)SC1C  0
CC=C1COC(=S)OC1  81 ± 3
C/C=C1\C=[O+]C([S-])OC1  307 ± 9

CCC(=N)c1ccc(OC)cc1  0
COc1ccc(C2CCN2)cc1  81 ± 4
COc1ccc(C2[CH-]C[NH2+]2)cc1  347 ± 4

CC(C)(N)/C(=C/C=O)N=O  0
CC(C)(N)/C(=C\C=O)N=O  3 ± 3
CC(C)(N)C1=CC(N=O)O1  76 ± 3
CC(C)(N)C1(N=O)C=CO1  84 ± 3